Calculated reactions, lowest barriers found (gas phase, electronic energies; reactants and products apart; closed-shell steps only; ±0.6 kcal/mol)

From C=CC(O)C#N.CC(N)C(O)O
→ C[C@H](N)[C@H](O)O[C@@H](C)[C@@H](O)C#N: barrier 57.7 kcal/mol, ΔE = -19.0 kcal/mol  (addition)
→ C=C[C@H](O)C(=N)O[C@H](O)[C@@H](C)N: barrier 59.1 kcal/mol, ΔE = -10.6 kcal/mol  (addition)


From C/N=C1\[C@H](C)C[C@]1(C)O
→ C=C1CC(C)/C1=N\C.O: barrier 72.5 kcal/mol, ΔE = +16.2 kcal/mol  (loss of water)
→ C/N=C1/C(C)=CC1C.O: barrier 72.5 kcal/mol, ΔE = +14.6 kcal/mol  (loss of water)


From CC(CO)OC1N=N1
→ N#N.[CH]OC(C)CO: barrier 23.5 kcal/mol, ΔE = -2.7 kcal/mol  (retro-[2+1] cycloaddition)
→ CC(CO)OC#[N+][NH-]: barrier 51.4 kcal/mol, ΔE = +20.6 kcal/mol
→ C[C@H]1CO[C@@H](N=N)O1: barrier 53.4 kcal/mol, ΔE = -18.1 kcal/mol
→ C1=NN1.CC(=O)CO: barrier 54.5 kcal/mol, ΔE = +23.9 kcal/mol
→ C=C(C)OC1N=N1.O: barrier 77.3 kcal/mol, ΔE = +8.3 kcal/mol  (loss of water)
→ CCC(O)OC1N=N1: barrier 105.1 kcal/mol, ΔE = -7.5 kcal/mol


From CN(N)C#CC1CC1
→ C[N+](=N)/[C-]=C/C1CC1: barrier 55.9 kcal/mol, ΔE = +14.5 kcal/mol  ([1,4] hydrogen shift)
→ C=CC=C=CN(C)N: barrier 79.2 kcal/mol, ΔE = -13.2 kcal/mol


From C=NCCO.NN=C=C(N)O
→ CN(CCO)/C(=N\N)C(N)=O: barrier 17.2 kcal/mol, ΔE = -69.0 kcal/mol  (addition)


From COC([SiH3])C(=S)NO
→ COC([SiH3])/C(S)=N\O: barrier 39.6 kcal/mol, ΔE = +6.5 kcal/mol  ([1,3] hydrogen shift)
→ CO/C=C1/NS1.O[SiH3]: barrier 53.1 kcal/mol, ΔE = -1.3 kcal/mol
→ COC1[SiH2][NH+](O)C1[S-]: barrier 62.1 kcal/mol, ΔE = +15.9 kcal/mol